Loss of methanethiol, calculated (gas phase, no zero-point energy; products apart; closed-shell steps only; ±0.02 eV)

(reaction energy, barrier; eV)
CC[C@@H]1C[C@H]1SC>>CCC1C=C1.CS  +2.22  3.93
CCC(N)(CS)N(C)N>>CCC(=N)N(C)N.CS  +0.38  3.17
CSN/C(C)=C1/CN1>>CC(=N)C1=NC1.CS  +0.16  1.71
CSC/C=C1\[C@@H](N)C[C@]1([SiH3])Br>>C=C=C1[C@@H](N)C[C@]1([SiH3])Br.CS  +1.58  3.62
C=C(C[SiH3])C(=N)SC>>C=C(C#N)C[SiH3].CS  +0.45  2.56
OC#CC(S)CS>>CS.OC#CC=S  +0.87  3.53